Isomers, calculated energies in kcal/mol (gas phase, electronic energies; best shapes found; ±0.7 kcal/mol)

NC/C(=C\Cl)C(O)(Cl)NS < NC/C(=C\Cl)C(S)(Cl)NO < NC/C(=C\Cl)C([S-])(Cl)[NH2+]O
0.0, 30.9, 41.5